Computed reactions and their energies (gas phase, electronic energies; products apart; machine-learned potential)

**CC[C@H](C)[C@H](P)OSN**

| product | reaction energy (kcal/mol) |
|---|---|
| CCC(C)C=P.N[SH]=O | 23 ± 1 |
| CC[C@H](C)[C@@H](O)P.N=S | 33 ± 2 |
| CC/C(C)=C/OSN.P | 20 ± 1 |
| CC[C@H](CSN)[C@@H](O)P | -5 ± 1 |